Lowest calculated barriers found (electronic energies, gas phase; relative to separate molecules; ±0.8 kcal/mol)

From C=CN(C)C.N=C=NCC(F)F
→ CC(N=C=NCC(F)F)N(C)C: barrier 17.6 kcal/mol, ΔE -17.6 kcal/mol
→ CN(C)CCN(C#N)CC(F)F: barrier 40.2 kcal/mol, ΔE -16.4 kcal/mol
→ CN(C)CCN=C=NCC(F)F: barrier 63.1 kcal/mol, ΔE -11.4 kcal/mol